Isomers by computed energy, kJ/mol (gas phase, no zero-point energy; best shapes found; from a machine-learned potential, ±2 kJ/mol)

isomer,energy
CCC(Cl)COC1=[S+][BH2-]1,0
CCC(Cl)(CO)C1=[S+][BH2-]1,14
CCC1(Cl)COC12[BH2-][SH+]2,48

---

isomer,energy
C=C=C1CCC=C1S,0
CC#CCCC=C=S,85
C1#CCS/C=C/CC1,96
C=C=C1CCC1C=S,113